Easiest reactions found, calculated (electronic energies, gas phase; reactants and products apart; closed-shell steps only)

Reactions of NC(=O)C1=CNC1
- C=C(C=N)C(N)=O: barrier 118 ± 2 kJ/mol   reaction energy -93 ± 2 kJ/mol
- N=C(O)C1=CNC1: barrier 188 ± 2 kJ/mol   reaction energy 44 ± 2 kJ/mol
- N/C(O)=C1\C=[NH+][CH-]1: barrier 254 ± 2 kJ/mol   reaction energy 213 ± 3 kJ/mol
- N/C(O)=C1\C=NC1: barrier 304 ± 2 kJ/mol   reaction energy 70 ± 2 kJ/mol
Reactions of CNC(N)SN.NC1=CN=C=C1
- CN[C@@H](N)SN[C@@H]1C=C(N)C=N1: barrier 44 ± 9 kJ/mol   reaction energy -331 ± 9 kJ/mol
- CNC(N)SN.N=C1C=CN=C1: barrier 130 ± 9 kJ/mol   reaction energy -234 ± 9 kJ/mol
Reactions of CCSC(C)(S)CN
- CC(=S)CN.CCS: barrier 157 ± 2 kJ/mol   reaction energy 82 ± 2 kJ/mol
- C=C(S)CN.CCS: barrier 249 ± 3 kJ/mol   reaction energy 92 ± 2 kJ/mol
- CCSC(C)=S.CN: barrier 297 ± 2 kJ/mol   reaction energy 52 ± 2 kJ/mol
- C=C.CC(S)(S)CN: barrier 308 ± 2 kJ/mol   reaction energy 101 ± 2 kJ/mol
- C.CCSC(=S)CN: barrier 355 ± 9 kJ/mol   reaction energy 34 ± 2 kJ/mol
Reactions of FC(F)(F)c1ccc([SiH2]Cl)cc1.[CH2-][S+](C)C
- C[S+](C)CC1C=C(C(F)(F)F)[CH-]C=C1[SiH2]Cl: barrier 89 ± 5 kJ/mol   reaction energy 31 ± 5 kJ/mol
Reactions of COC1=NO[C@@](C)(O)C[C@@H]1F
- CO/C(=N/O)C(F)CC(C)=O: barrier 187 ± 3 kJ/mol   reaction energy 29 ± 3 kJ/mol
- CO/C(=[NH+]/[O-])C(F)CC(C)=O: barrier 212 ± 3 kJ/mol   reaction energy 89 ± 3 kJ/mol
- CO[C@H](N=O)[C@@H](F)CC(C)=O: barrier 244 ± 3 kJ/mol   reaction energy 110 ± 3 kJ/mol
- C=C(O)CC(F)/C(=N\O)OC: barrier 275 ± 3 kJ/mol   reaction energy 68 ± 3 kJ/mol
- C=C(C)O.CO/C(=C\F)N=O: barrier 299 ± 3 kJ/mol   reaction energy 255 ± 3 kJ/mol
- CO/C(=N/O)C(F)/C=C(/C)O: barrier 315 ± 3 kJ/mol   reaction energy 53 ± 3 kJ/mol
- C=C(O)C[C@H](F)[C@H](N=O)OC: barrier 316 ± 3 kJ/mol   reaction energy 159 ± 3 kJ/mol
- CO/C(=N/OC(C)=O)C(C)F: barrier 355 ± 3 kJ/mol   reaction energy -14 ± 3 kJ/mol
Reactions of C[C@@]12C[C@@H](CO1)N=C2CCN
- CC1=CC(/N=C/CCN)CO1: barrier 392 ± 9 kJ/mol   reaction energy 53 ± 3 kJ/mol
Reactions of C[C@@H]1C[C@@H](F)OC1=N
- CC(CC=O)C(=N)F: barrier 253 ± 2 kJ/mol   reaction energy 43 ± 2 kJ/mol
- CC1C=COC1=N.F: barrier 256 ± 2 kJ/mol   reaction energy 87 ± 2 kJ/mol
- C[C@@H](C#N)C[C@H](O)F: barrier 279 ± 2 kJ/mol   reaction energy 12 ± 2 kJ/mol
- CC(=C=N)CC(O)F: barrier 338 ± 2 kJ/mol   reaction energy 121 ± 2 kJ/mol
- CC(C=N)CC(=O)F: barrier 340 ± 2 kJ/mol   reaction energy 20 ± 2 kJ/mol
- CC1=C(N)OC(F)C1: barrier 344 ± 2 kJ/mol   reaction energy 42 ± 2 kJ/mol
- CC(/C=C\F)C(=N)O: barrier 384 ± 2 kJ/mol   reaction energy 73 ± 2 kJ/mol
- CCCC(F)OC#N: barrier 440 ± 3 kJ/mol   reaction energy 108 ± 2 kJ/mol
Reactions of CO[C@@]1(O)CN[C@H]1O
- COC(O)(C=O)CN: barrier 177 ± 2 kJ/mol   reaction energy -51 ± 2 kJ/mol